Isomers, calculated energies in kcal/mol (gas phase, no zero-point energy; best shapes found; ±0.6 kcal/mol)

isomer,energy
C/C(O)=C(/F)C1(C)CS1,0.0
C=C(C)/C(F)=C(/O)CS,3.3
C=C(O)/C(F)=C(\C)CS,3.7
C=C(CS)/C(F)=C(\C)O,4.1
CC1(CS)CC(O)=C1F,11.3

isomer,energy
CN(N)C1=CCNN=C1,0.0
CN(N)C1=CNNC=C1,10.7
CN(N)C1=C[CH-][NH+]=NC1,14.4
CN(N)C1=C[N-][NH+]=CC1,14.6
C=N/N=C\C(=C)N(C)N,19.5
[CH2-][NH+]1C=C(N(C)N)C=N1,73.8

isomer,energy
C/C(O)=C/NC=S,0.0
C/C(O)=C\NC=S,3.6
O[C@H]1CS[C@H]2N[C@@H]12,18.0
C[C@]1(O)S[C@H]2N[C@H]21,26.8

isomer,energy
C=C(C#CC(C)F)CC,0.0
C=C(F)C#CC(C)CC,0.8
CCC(C)=C=C=C(C)F,5.9

isomer,energy
CCC1(N(C)O)C=CC(C)=N1,0.0
CCC(/C=C/C(C)=N)=[N+](\C)[O-],6.1
CCC(=C=CC(C)=N)N(C)O,26.8

isomer,energy
OC1C=C(Br)OSC=N1,0.0
O=C(Br)CC1ON1C=S,21.0
O/C(Br)=C\C1ON1C=S,36.8
BrC1=CC2ON2CSO1,48.3